Loss of isocyanic acid: 9 computed examples (gas phase, no zero-point energy; products apart; closed-shell steps only; ±0.8 kcal/mol)

(reaction energy, barrier; kcal/mol)
C=CC(Cl)(C(=N)O)C(C)(C)C>>C=CC(Cl)C(C)(C)C.N=C=O  -1  88
N=C[C@H](F)[C@@H](F)C(N)=O>>N=C=O.N=CC(F)CF  17  94
N/N=C(\N=C=O)C1=C(N)NC1>>N=C1NCC1=C=NN.N=C=O  31  33
CO[C@](O)(N=C=O)[C@@H](Cl)CO>>CO/C(O)=C(/Cl)CO.N=C=O  22  43
NC(=O)C1CC=CC(=O)C1>>N=C=O.O=C1C=CCCC1  17  87
C=CC(=C=C=O)C(N)=O>>C=CC#CC=O.N=C=O  20  65
C=CC(=C=C=O)C(N)=O>>CC=C=C=C=O.N=C=O  22  68
C=CC(Cl)(C(=N)O)C(C)(C)C>>C/C=C(\Cl)C(C)(C)C.N=C=O  -3  49
CO[C@](O)(N=C=O)[C@@H](Cl)CO>>COC(=O)C(Cl)CO.N=C=O  -4  32